Calculated start, saddle point and product (gas phase, no zero-point energy; ±0.03 eV)

C=N[C@]1(O)CO[Si@H](C)C1 → C=NC1=C[SiH](C)OC1.O (loss of water)

20
reactant, positions in Å
C -1.203 -2.944 0.753
N -0.891 -1.755 1.062
C -0.106 -0.978 0.122
O 0.341 -1.685 -1.024
C 1.094 -0.384 0.874
O 1.627 0.688 0.112
Si 0.489 1.374 -0.884
C 0.192 3.152 -0.453
C -0.907 0.209 -0.421
H -1.797 -3.517 1.456
H -0.912 -3.411 -0.187
H 1.132 -2.179 -0.791
H 1.868 -1.141 1.022
H 0.760 -0.034 1.853
H 0.916 1.280 -2.292
H -0.603 3.565 -1.076
H -0.103 3.260 0.591
H 1.089 3.748 -0.619
H -1.557 -0.125 -1.228
H -1.522 0.624 0.378

20
transition state, 2.62 eV above the reactant
C -1.250 -2.628 1.178
N -0.948 -1.402 1.275
C -0.236 -0.687 0.386
O 0.002 -2.068 -1.271
C 1.211 -0.389 0.728
O 1.678 0.661 -0.087
Si 0.474 1.478 -0.887
C 0.118 3.135 -0.137
C -0.808 0.164 -0.617
H -1.827 -3.082 1.973
H -0.928 -3.177 0.291
H 0.726 -2.555 -1.679
H 1.819 -1.280 0.585
H 1.247 -0.097 1.782
H 0.871 1.658 -2.295
H -0.704 3.624 -0.662
H -0.157 3.043 0.914
H 0.991 3.785 -0.208
H -0.485 -0.712 -1.422
H -1.884 0.277 -0.597

20
product, 0.36 eV relative to the reactant
C -1.461 -2.525 1.037
N -0.981 -1.490 1.600
C -0.331 -0.537 0.813
O 0.198 -2.321 -1.871
C 1.132 -0.323 1.117
O 1.621 0.734 0.311
Si 0.465 1.412 -0.660
C 0.232 3.217 -0.324
C -0.880 0.274 -0.114
H -1.985 -3.247 1.652
H -1.356 -2.724 -0.030
H 0.842 -2.205 -2.572
H 1.692 -1.237 0.906
H 1.259 -0.082 2.174
H 0.837 1.245 -2.084
H -0.559 3.626 -0.954
H -0.031 3.389 0.718
H 1.149 3.766 -0.544
H -0.001 -1.431 -1.569
H -1.933 0.207 -0.353

Bond lengths, start to saddle to product (Å; atoms in order): C3–O4 1.42, 2.17, 3.27; C9–H19 1.09, 1.23, 2.41; O4–H19 2.46, 1.45, 0.96